Computed activation energies (gas phase, no zero-point energy; relative to separate molecules; closed-shell steps only; from a machine-learned potential)

Reactions of C1CO1.C=CC(=C)OC

| product | barrier (kcal/mol) | kind |
|---|---|---|
| C=C(OC)C1CCOC1 | 57 ± 2 |  |
| C/C=C(\CC1CO1)OC | 61 ± 1 | addition |
| CO/C(C)=C/CC1CO1 | 64 ± 2 | addition |